Lowest calculated barriers found (gas phase, no zero-point energy; relative to separate molecules; products apart, ions in contact; closed-shell steps only; machine-learned potential)

Start: C[Si](C)(Cl)CC(F)F.NN

| product | barrier (kcal/mol) | reaction energy (kcal/mol) |
|---|---|---|
| CC(F)F.C[Si](C)(Cl)NN | 52.7 ± 0.7 | -15.7 ± 0.7 |
| C.C[Si](Cl)(CC(F)F)NN | 72.0 ± 0.7 | -14.6 ± 0.7 |

Start: CSC[Si](C)(C)Cl.NN

| product | barrier (kcal/mol) | reaction energy (kcal/mol) |
|---|---|---|
| CSC[Si](C)(C)[NH2+]N.[Cl-] | 15.5 ± 0.6 | 6.1 ± 0.6 |
| CSC.[CH2-][Si](C)(Cl)[NH2+]N | 95.2 ± 0.6 | 38.1 ± 0.6 |

Start: C[Si](C)(Cl)CCCl.NN

| product | barrier (kcal/mol) | reaction energy (kcal/mol) |
|---|---|---|
| C[Si](C)(Cl)CC[NH2+]N.[Cl-] | 50.1 ± 0.7 | -13.9 ± 0.6 |

Start: C[Si](C)(Cl)CC(F)(F)F.[N-]=[N+]=N

| product | barrier (kcal/mol) | reaction energy (kcal/mol) |
|---|---|---|
| CN(N=N)[Si](C)(Cl)CC(F)(F)F | 55.0 ± 0.8 | -17.4 ± 0.8 |

Start: C[Si](C)(C)Cl.[N-]=[N+]=N

| product | barrier (kcal/mol) | reaction energy (kcal/mol) |
|---|---|---|
| CN(N=N)[Si](C)(C)Cl | 54.7 ± 0.6 | -18.5 ± 0.6 |
| C[N+](=[N-])N[Si](C)(C)Cl | 57.3 ± 0.7 | 7.5 ± 0.6 |
| C[Si](C)(C)[N+](=N)[N-]Cl | 77.1 ± 0.6 | 41.5 ± 0.6 |

Start: Cc1ccc(C[Si](C)(C)Cl)cc1.[N-]=[N+]=N

| product | barrier (kcal/mol) | reaction energy (kcal/mol) |
|---|---|---|
| CC1=CC=C(C[Si](C)(C)Cl)[C@H]2NN=N[C@@H]12 | 34.3 ± 1.1 | 7.3 ± 1.1 |
| C.Cc1ccc(C[Si](C)(Cl)N=[N+]=[N-])cc1 | 55.2 ± 1.1 | -20.0 ± 1.1 |

Start: Br.C[Si](C)(Cl)CCc1ccccc1

| product | barrier (kcal/mol) | reaction energy (kcal/mol) |
|---|---|---|
| C[Si](C)(Cl)CCC1=CC(Br)CC=C1 | 41.0 ± 1.0 | 12.0 ± 1.0 |
| C[Si](C)(Cl)CC[C@H]1C=CC=C[C@@H]1Br | 44.5 ± 1.0 | 14.8 ± 1.0 |

Start: Br.C[Si](C)(Cl)CS

| product | barrier (kcal/mol) | reaction energy (kcal/mol) |
|---|---|---|
| C.C[Si](Cl)(Br)CS | 39.2 ± 0.5 | -24.9 ± 0.5 |
| CS.C[Si](C)(Cl)Br | 43.1 ± 0.5 | -23.4 ± 0.5 |